Computed reactions, easiest found (electronic energies, gas phase; products apart; closed-shell steps only)

NCCO[SiH2]CCl

| product | barrier (kcal/mol) | reaction energy (kcal/mol) |
|---|---|---|
| ClC[SiH]1NCCO1.[H][H] | 45.9 ± 0.5 | -1.7 ± 0.5 |
| C1CO[SiH2]N1.CCl | 49.0 ± 0.5 | -4.2 ± 0.5 |
| C[SiH](Cl)OCCN | 58.0 ± 0.5 | -46.3 ± 0.5 |
| C=CN.O[SiH2]CCl | 69.8 ± 0.5 | 8.8 ± 0.5 |
| NCC=O.[SiH3]CCl | 77.9 ± 0.5 | 44.6 ± 0.5 |
| C=[SiH]OCCN.Cl | 82.0 ± 2.1 | 37.8 ± 0.5 |

COCCO[SiH2]B(O)O

| product | barrier (kcal/mol) | reaction energy (kcal/mol) |
|---|---|---|
| C.OB(O)[SiH]1OCCO1 | 75.7 ± 0.6 | -33.1 ± 0.6 |
| COC/C=[O+]/[SiH2-].OBO | 76.5 ± 0.6 | 79.1 ± 2.1 |
| COCC=O.OB(O)[SiH3] | 76.7 ± 0.6 | 48.1 ± 0.6 |
| C=COC.O[SiH2]B(O)O | 80.2 ± 0.6 | 12.3 ± 0.6 |
| C=CO[SiH2]B(O)O.CO | 82.6 ± 0.6 | 18.0 ± 0.6 |

CO[SiH2]CC(=O)O

| product | barrier (kcal/mol) | reaction energy (kcal/mol) |
|---|---|---|
| C=C(O)O[SiH2]OC | 30.3 ± 0.5 | 1.9 ± 0.5 |
| C=C=O.CO[SiH2]O | 39.5 ± 0.5 | 12.0 ± 0.5 |
| CO[SiH2]C=C(O)O | 67.3 ± 0.5 | 17.3 ± 0.5 |
| CO[SiH2]C=C=O.O | 71.1 ± 0.5 | 28.0 ± 0.5 |
| OC1(O)CO[SiH2]C1 | 87.9 ± 0.5 | 10.0 ± 0.5 |

COC[SiH2]OC

| product | barrier (kcal/mol) | reaction energy (kcal/mol) |
|---|---|---|
| CO[SiH](C)OC | 62.5 ± 0.4 | -51.7 ± 0.4 |
| CO.COC=[SiH2] | 76.2 ± 0.4 | 69.6 ± 0.4 |
| C=O.COC[SiH3] | 78.6 ± 0.4 | 47.6 ± 0.4 |
| CO[SiH]1COC1.[H][H] | 80.2 ± 0.5 | 29.6 ± 0.4 |
| C.COC[SiH]=O | 89.6 ± 0.4 | 17.9 ± 0.4 |

CO[SiH2]Br

| product | barrier (kcal/mol) | reaction energy (kcal/mol) |
|---|---|---|
| C=O.[SiH3]Br | 75.1 ± 0.3 | 50.7 ± 0.3 |
| Br.C1O[SiH2]1 | 78.8 ± 0.3 | 69.6 ± 0.3 |
| C=[O+][SiH-]Br.[H][H] | 81.8 ± 0.3 | 82.4 ± 0.3 |
| C.O=[SiH]Br | 87.0 ± 0.3 | 19.3 ± 0.3 |
| Br[SiH]1CO1.[H][H] | 88.5 ± 0.3 | 49.8 ± 0.3 |
| C[Br+][SiH2][O-] | 95.7 ± 0.4 | 50.0 ± 0.3 |
| C[SiH](O)Br | 111.8 ± 2.1 | -26.2 ± 0.3 |

[SiH3]OCOc1ccccc1

| product | barrier (kcal/mol) | reaction energy (kcal/mol) |
|---|---|---|
| C1=CC2C=C(C1)OCO[SiH2]2 | 66.9 ± 0.7 | 35.9 ± 0.8 |
| COc1ccccc1.O=[SiH2] | 82.2 ± 0.7 | 31.5 ± 0.7 |
| O=CO[SiH3].c1ccccc1 | 100.0 ± 0.7 | -6.8 ± 0.7 |